Calculated barriers (gas phase, no zero-point energy; relative to separate molecules; closed-shell steps only; from a machine-learned potential)

Reactant: CC(C=O)O[N+](=O)[O-]
Product: CC(=O)C=O.O=NO
Barrier: 41.4 ± 0.6 kcal/mol

Reactant: CC(C=O)O[N+](=O)[O-]
Product: CC=O.O=[NH+][O-].[C-]#[O+]
Barrier: 46.2 ± 0.7 kcal/mol

Reactant: CC(C=O)O[N+](=O)[O-]
Product: C=CC=O.O=[N+]([O-])O
Barrier: 49.6 ± 0.6 kcal/mol

---

Reactant: C=C(N)c1ccns1.ON1CNSC1
Product: NC(CON1CNSC1)c1ccns1
Barrier: 63.3 ± 1.0 kcal/mol

---

Reactant: C=C1OCOC(C)(CC)O1
Product: C=C=O.C=O.CCC(C)=O
Barrier: 43.0 ± 0.4 kcal/mol

Reactant: C=C1OCOC(C)(CC)O1
Product: C/C=C(\C)OCOC(C)=O
Barrier: 45.2 ± 0.4 kcal/mol

Reactant: C=C1OCOC(C)(CC)O1
Product: C=C(CC)OCOC(C)=O
Barrier: 45.5 ± 0.4 kcal/mol

Reactant: C=C1OCOC(C)(CC)O1
Product: C/C=C(/C)OCOC(C)=O
Barrier: 46.2 ± 0.4 kcal/mol

---

Reactant: C[Si](C)(Cl)Cc1ccc(C#N)cc1
Product: C[Si@]1(Cl)CC2=CCC(C#N)=C[C@H]2C1
Barrier: 92.7 ± 0.9 kcal/mol

---

Reactant: CC/C=C(\C)C1(P)CC1
Product: CCC1CCC(P)=C1C
Barrier: 56.8 ± 2.1 kcal/mol

Reactant: CC/C=C(\C)C1(P)CC1
Product: CCCC1(C)PC12CC2
Barrier: 59.1 ± 0.7 kcal/mol

Reactant: CC/C=C(\C)C1(P)CC1
Product: C.C=CC(=C)C1(P)CC1
Barrier: 79.3 ± 2.1 kcal/mol

---

Reactant: S=CC1CCOC1
Product: C1=COCC1.C=S
Barrier: 52.9 ± 0.5 kcal/mol

Reactant: S=CC1CCOC1
Product: S/C=C1/CCOC1
Barrier: 60.1 ± 0.5 kcal/mol

Reactant: S=CC1CCOC1
Product: C1=CCOC1.C=S
Barrier: 63.2 ± 2.1 kcal/mol

Reactant: S=CC1CCOC1
Product: C=C(C=S)CCO
Barrier: 66.0 ± 0.5 kcal/mol

Reactant: S=CC1CCOC1
Product: S[C@@H]1[C@@H]2COC[C@H]12
Barrier: 69.9 ± 2.1 kcal/mol

Reactant: S=CC1CCOC1
Product: C=CC(C=S)CO
Barrier: 83.5 ± 0.5 kcal/mol